Computed reactant, transition state and product (gas phase, no zero-point energy; ±0.02 eV)

O=C(C#CCl)CCCl → C=CCl.O=C=C=CCl

Start (Å)
O 0.24 0.62 -2.31
C -0.03 0.19 -1.21
C -0.11 -1.24 -0.95
C -0.18 -2.42 -0.70
Cl -0.26 -4.02 -0.39
C -0.35 1.10 -0.04
C 0.31 0.69 1.26
Cl 2.08 0.71 1.10
H -1.43 1.08 0.10
H -0.06 2.11 -0.33
H 0.03 -0.32 1.54
H 0.05 1.38 2.06

Saddle point (Å), 2.23 eV above the start
O -0.60 0.96 -2.40
C -0.38 0.23 -1.49
C -0.31 -1.17 -1.32
C -0.06 -1.74 -0.18
Cl 0.07 -3.36 0.30
C -0.10 1.15 0.02
C 0.33 0.51 1.20
Cl 2.02 0.48 1.58
H -1.10 1.57 0.09
H 0.62 1.84 -0.42
H 0.11 -0.98 0.69
H -0.30 0.39 2.06

Product (Å), 0.78 eV from the start
O -0.48 0.60 -2.64
C -0.23 -0.38 -2.06
C -0.06 -1.58 -1.59
C 0.43 -2.12 -0.48
Cl 0.46 -3.82 -0.22
C -0.41 1.80 0.54
C -0.02 1.20 1.66
Cl 1.59 0.60 1.87
H -1.43 2.16 0.47
H 0.25 1.95 -0.30
H 0.84 -1.57 0.36
H -0.64 1.04 2.52

Changing bonds at start, saddle and product (Å; atoms numbered as listed): C2–C6 1.51, 1.79, 3.40; C7–H11 1.09, 1.59, 3.18; C4–H11 3.08, 1.17, 1.08